Lowest calculated barriers found (electronic energies, gas phase)

C=NC1=C(C)NCC1

| product | barrier (kcal/mol) | reaction energy (kcal/mol) |
|---|---|---|
| C=C1NCC/C1=N/C | 35.3 ± 0.6 | -1.1 ± 0.6 |
| CC12CN=C1CCN2 | 42.5 ± 0.6 | +19.8 ± 0.6 |
| C=N[C-]1CC[NH2+]C1=C | 75.0 ± 0.6 | +49.5 ± 0.6 |
| C1C[C-]2[NH2+]CCC2=N1 | 94.3 ± 2.1 | +34.6 ± 0.6 |
| C/N=C1\CC=[NH+][C-]1C | 97.3 ± 0.6 | +18.8 ± 0.6 |